Calculated relative energies of isomers, kcal/mol (gas phase, no zero-point energy; best shapes found; from a machine-learned potential, ±0.5 kcal/mol)

isomer,energy
CC1(C)NC1=N,0
CC(C)=C1NN1,25
CC1(C)C2NN21,36
CC(C)=C1[N-][NH2+]1,46